Loss of methanethiol, calculated (gas phase, electronic energies; products apart; closed-shell steps only; machine-learned potential, ±0.6 kcal/mol)

reaction energy, barrier in kcal/mol
CO[SiH2]C(C)SC>>C=C[SiH2]OC.CS  23.7  71.1
CC[C@H](C)[C@H](O)SC>>CCC(C)C=O.CS  14.2  48.2
CC1=CNNC1CS>>CS.Cc1cn[nH]c1  -13.2  61.6
CS[C@H](O)[C@H](O)C=O>>CS.O=CC(O)C=O  16.8  52.1